Computed activation energies (gas phase, electronic energies; relative to separate molecules; closed-shell steps only)

reaction, barrier (kcal/mol)
C=CC1=CC(=O)N=N1.S[C@]12O[C@@]1(S)P2 -> C=CC1=N[N+]2(PC3(S)OC32S)C([O-])=C1 | 9.6 ± 1.0
C=CC1=CC(=O)N=N1.S[C@]12O[C@@]1(S)P2 -> C=CC1=NN(S[C@]23O[C@@]2(S)P3)C(=O)C1 | 26.8 ± 2.2
C[C@H]1CO[C@@]1(F)C#N -> C=CC.N#CC(=O)F | 60.5 ± 0.6
C[C@H]1CO[C@@]1(F)C#N -> C=CCOC(F)=C=N | 63.4 ± 0.6
C[C@H]1CO[C@@]1(F)C#N -> CC1=C(C#N)OC1.F | 63.9 ± 0.6
C[C@H]1CO[C@@]1(F)C#N -> CC(C#N)CO[C]F | 71.5 ± 2.1
C[C@H]1CO[C@@]1(F)C#N -> CC(C=O)C(F)=C=N | 89.8 ± 0.6
O1[C@H]2[SiH2][C@@H]12.OCN=C=C=S -> OCN=C=C1S[SiH2][C@H]2O[C@@H]12 | 4.7 ± 2.1
O1[C@H]2[SiH2][C@@H]12.OCN=C=C=S -> OC/N=C(\[C]S)[Si@H]1[C@H]2O[C@H]21 | 17.4 ± 2.1
O1[C@H]2[SiH2][C@@H]12.OCN=C=C=S -> OC/N=C1\S[C@H]1[Si@@H]1[C@H]2O[C@H]21 | 18.8 ± 2.2
O1[C@H]2[SiH2][C@@H]12.OCN=C=C=S -> OC[NH+]=C=C([S-])[Si@@H]1[C@H]2O[C@H]21 | 22.1 ± 2.1